Calculated reaction energies (gas phase, electronic energies; products apart; ±0.8 kcal/mol)

From CC1=C(O)O[C@@H](S)[C@@H](N)C1
→ C[C@@H](C[C@H](N)C=S)C(=O)O: ΔE -11.7 kcal/mol
→ CC(=C=O)C[C@H](N)[C@@H](O)S: ΔE 15.5 kcal/mol

---

From CO/C(CS(C)=O)=N/CN(C)C
→ C=C(NCN(C)C)OC.C=S=O: ΔE 27.2 kcal/mol
→ CO/C(=C\[S+](C)O)[N-]CN(C)C: ΔE 22.2 kcal/mol
→ [CH2-][S+](O)C/C(=N\CN(C)C)OC: ΔE 29.1 kcal/mol
→ CO[S+](C)C/C([O-])=N\CN(C)C: ΔE 33.9 kcal/mol
→ CO/C(=C\S(C)=O)NCN(C)C: ΔE 12.1 kcal/mol